Lowest calculated barriers found (electronic energies, gas phase; closed-shell steps only; machine-learned potential, ±0.5 kcal/mol)

Start: C1O[C@@H]2NO[C@H]1N2
→ OCC1NC=NO1: ΔE -12.2 kcal/mol; barrier 40.6 kcal/mol
→ OCC1N=CNO1: ΔE -6.1 kcal/mol; barrier 47.9 kcal/mol
→ ONC1NC=CO1: ΔE 2.8 kcal/mol; barrier 50.7 kcal/mol
→ ONC1N=CCO1: ΔE -4.9 kcal/mol; barrier 54.3 kcal/mol
→ NOC1COC=N1: ΔE -6.9 kcal/mol; barrier 57.2 kcal/mol
→ O=CC/[NH+]=C\N[O-]: ΔE 2.0 kcal/mol; barrier 60.9 kcal/mol
→ O=CNC1CNO1: ΔE -2.4 kcal/mol; barrier 74.8 kcal/mol